Calculated barriers (gas phase, no zero-point energy; relative to separate molecules; closed-shell steps only; machine-learned potential, ±0.7 kcal/mol)

reaction, barrier (kcal/mol)
C=NC(F)CC.NCOC(=O)F >> CC/C(F)=N/COC(F)OCN  60
C=NC(F)CC.NCOC(=O)F >> C=N[C@@H](F)[C@H](C)OCN.O=CF  107
CCC(S)(OC)C(C)(C)C >> C/C=C(\S)C(C)(C)C.CO  62
CCC(S)(OC)C(C)(C)C >> CC(C)C.CCC(=S)OC  70
CC[C@@H]1C[C@@H](F)O[C@]1(C)O >> CC[C@H](C[C@H](O)F)C(C)=O  44
CC[C@@H]1C[C@@H](F)O[C@]1(C)O >> CC[C@@H]1C=CO[C@]1(C)O.F  56
CC[C@@H]1C[C@@H](F)O[C@]1(C)O >> C=C(O)[C@H](CC)C[C@H](O)F  65
CC[C@@H]1C[C@@H](F)O[C@]1(C)O >> C=C1O[C@H](F)C[C@H]1CC.O  67
CC[C@@H]1C[C@@H](F)O[C@]1(C)O >> CCCCC(F)OC(C)=O  86
CC[C@@H]1C[C@@H](F)O[C@]1(C)O >> C.CC[C@@H]1C[C@@H](F)OC1=O  87
CC[C@@H]1C[C@@H](F)O[C@]1(C)O >> CCC(/C=C\F)C(C)(O)O  97